Loss of hydrogen bromide: 12 computed examples (gas phase, electronic energies; products apart; closed-shell steps only; ±0.6 kcal/mol)

barrier, reaction energy in kcal/mol
CCC(Br)(CO)C(=O)S | Br.C/C=C(/CO)C(=O)S | 58.1 | 21.1
F[C@@]1(Br)COC[C@H]1Cl | Br.FC1=C(Cl)COC1 | 58.9 | 21.8
C[C@H](Br)[C@@H](C)ON | Br.C/C=C(/C)ON | 53.7 | 19.8
C=CC(C)(Br)C/N=C/ON | Br.C=CC(=C)C/N=C/ON | 46.4 | 19.9
C=C=CPC(Br)OC=C | Br.C=C=C/P=C\OC=C | 36.1 | 15.3
Br[C@@H]1C[C@H]2CCC[C@@H]1C2 | Br.C1=C[C@H]2CCC[C@@H]1C2 | 55.1 | 29.5
FP1C=COC(Br)C1 | Br.FP1C=COC=C1 | 41.8 | 14.4
C[C@@H]1OCOC[C@@H]1Br | Br.CC1C=COCO1 | 58.5 | 16.7
CC1(Br)CCCN(O)C1 | Br.CC1=CCCN(O)C1 | 50.6 | 21.1
C[C@@H](N)[C@H](S)Br | Br.C/C(N)=C/S | 44.4 | 11.9
C/C(Br)=C(/N)OCCBr | Br.C=CO/C(N)=C(\C)Br | 61.5 | 18.7
C[C@@H](N)[C@H](S)Br | Br.CC(N)C=S | 39.8 | 19.4